Loss of water, calculated reaction energy and barrier (gas phase, no zero-point energy; products apart; closed-shell steps only; ±0.6 kcal/mol)

(reaction energy, barrier; kcal/mol)
C[C@]1(F)C[C@H](O)[C@]1(C)O | C[C@]1(O)C=C[C@]1(C)F.O | +19.3 | 70.3
B[C@H]1C(=C)C[C@H]1O | BC1C=CC1=C.O | +19.0 | 69.6
CONC(C)(O)CO | CO/N=C(\C)CO.O | +5.2 | 50.5
C/N=C/[C@](C)(O)[C@@](C)(N)O | C/N=C/C(C)(O)C(C)=N.O | +14.9 | 56.2
CC(C)(O)C1(S)CN1 | C=C(C)C1(S)CN1.O | +16.1 | 68.2
CCC(N)(CO)CO | CCCC(=N)CO.O | +5.3 | 81.9